Loss of hydrogen sulfide: 12 computed examples (gas phase, no zero-point energy; products apart; closed-shell steps only; from a machine-learned potential, ±3 kJ/mol)

(barrier, reaction energy; kJ/mol)
NC(S)=C=C(O)CF | NC#CC(=O)CF.S | 141 | 54
C=C=C(C)C(=C)OC(C)(O)S | C=C=C(C)C(=C)OC(C)=O.S | 143 | -19
CC1=CS[C@H](C)[C@@]1(O)S | CC1=CSC(C)C1=O.S | 145 | 4
C=CC/C(=C/N)SS | C=CCC(=S)C=N.S | 164 | 92
CC1COC(NS)=C(P)C1 | CC1COC(=N)C(=P)C1.S | 165 | 21
N/C(=C/CNCS)NS | C=NC/C=C(/N)NS.S | 184 | 75
C[C@](N)([C@@H](F)[SiH3])[C@H](O)S | C[C@@](N)(C=O)[C@@H](F)[SiH3].S | 204 | 54
C/C(=C\O)C(S)(ON)C(=N)Br | C/C(C=O)=C(\ON)C(=N)Br.S | 214 | 42
N#CC(O)(S)C(=N)O | N#CC(=O)C(=N)O.S | 222 | 44
C/C(Cl)=C(/Br)OC(C)(C)S | C=C(C)O/C(Br)=C(\C)Cl.S | 262 | 79
C/N=C(\C)CC(C)S | C=CC/C(C)=N/C.S | 288 | 94
C=CCC(S)=C(C)C | C=CC=C=C(C)C.S | 330 | 121